Calculated reactions, lowest barriers found (gas phase, no zero-point energy; products apart; closed-shell steps only)

# C=C1O[C@@H]2O[C@H](C)[Si@H]1ON2C

| product | barrier (eV) | reaction energy (eV) |
|---|---|---|
| C=N[C@@H]1OC(=C)[Si@H](O)[C@@H](C)O1 | 2.22 ± 0.03 | -1.76 ± 0.03 |
| C=C[Si@H]1ON(C)[C@@H](O)OC1=C | 2.34 ± 0.03 | -0.17 ± 0.03 |
| CCC(=O)[Si@@H]1ON=CO[C@@H]1C | 3.71 ± 0.09 | -0.64 ± 0.03 |

* * *

# CC(=O)N(C)CCCO

| product | barrier (eV) | reaction energy (eV) |
|---|---|---|
| C/N=C(\C)O.C=CCO | 2.76 ± 0.03 | 1.44 ± 0.03 |
| C=C(O)N(C)CCCO | 2.80 ± 0.03 | 1.14 ± 0.03 |
| C/N=C(/C)O.C=CCO | 3.12 ± 0.03 | 1.49 ± 0.03 |
| C=C([O-])[NH+](C)CCCO | 3.18 ± 0.03 | 1.79 ± 0.03 |
| C=CCO.CNC(C)=O | 3.54 ± 0.03 | 0.86 ± 0.03 |
| C=O.CCN(C)C(C)=O | 4.00 ± 0.03 | 0.85 ± 0.03 |
| C=NC.CC(=O)CCO | 4.55 ± 0.03 | 1.36 ± 0.03 |